Calculated reactions, lowest barriers found (gas phase, no zero-point energy; reactants and products apart)

product, barrier, reaction energy (kcal/mol)

Reactions of CO.S=C=NCc1ccccc1
COC(=S)NCc1ccccc1	33.5 ± 0.8	-21.1 ± 0.8
COC1C=C(CN=C=S)C=CC1	67.4 ± 0.8	17.5 ± 0.8
COC1(CN=C=S)C=CCC=C1	68.7 ± 0.9	15.3 ± 0.8

Reactions of CC(N)C#CC(C)(Br)Br
CC(Br)=C=C(Br)C(C)N	41.5 ± 2.1	-6.1 ± 0.6
Br.CC(N)=C=C=C(C)Br	44.3 ± 0.7	14.4 ± 0.7
Br.C=C(Br)C#CC(C)N	48.0 ± 2.1	16.0 ± 0.7
C=CC#CC(C)(Br)Br.N	73.0 ± 0.6	15.0 ± 0.6